Substituent effects on [R]CC(=C)O (loss of ketene), calculated (gas phase, electronic energies; products apart; closed-shell steps only; lowest routes found; from a machine-learned potential, ±0.4 kcal/mol)

R = trimethylsilyl: C=C(O)C[Si](C)(C)C → C=C=O.C[Si](C)(C)C

R,barrier relative to R = H / kcal/mol,reaction energy / kcal/mol
methyl,-0.6,+16.5
ethyl,-1.2,+16.6
2-thienyl,-0.1,+15.9
2-oxopropyl,+2.5,+18.6
amino,-1.8,+20.1
cyclobutyl,-0.9,+16.5
difluoromethyl,+2.9,+14.9
oxiranyl,+2.4,+17.8
hydroxymethyl,+0.2,+17.9
acetyl,+0.2,+17.0
chloro,+4.6,+16.0
4-pyridyl,+1.9,+15.9
cyano,+3.2,+13.9
dihydroxyboryl,-2.5,+17.7
cyanomethyl,+3.7,+16.2
tert-butyl,-0.9,+15.2
4-cyanophenyl,+1.1,+15.8
H,0.0,+14.7
fluoromethyl,+0.5,+15.6
dimethylamino,+3.4,+20.1
bromo,+3.2,+16.1
4-fluorophenyl,-0.7,+16.0
4-aminophenyl,-1.6,+16.8
silyl,-3.1,+14.8
aminomethyl,+0.2,+17.1
methylthio,-0.1,+18.6
2-hydroxyethyl,+1.0,+17.9
methoxycarbonyl,+1.4,+16.6
trimethylsilyl,-0.1,+16.1
mercapto,+0.7,+17.3
trifluoromethyl,+3.8,+12.6
dimethylphosphino,-1.7,+16.1
cyclopropyl,+0.3,+16.6
isopropyl,+1.0,+16.7
chloromethyl,+3.7,+16.0
(R = H: 91.1 kcal/mol)